Hydrogen shift, carried by another molecule: 5 computed examples (gas phase, electronic energies; relative to separate molecules; products apart, ions in contact; ±0.6 kcal/mol)

barrier, reaction energy in kcal/mol
C#[N+][O-].CC(=O)CCS → CC(=O)CCS.[C-]#[N+]O: 46.6, 14.7
C/C(S)=C(\C)Cl.O=C1NCCO1 → CC(=S)C(C)Cl.O=C1NCCO1: 34.1, -1.6
C=[N+](C)[O-].O=CCS → C=[N+](C)[O-].O/C=C/S: 29.0, 7.6
CN(C)C.N#CCS → CN(C)C.N=C=CS: 27.8, 23.7
CS(=O)CS.NN → CS(=O)C[S-].N[NH3+]: 33.7, 14.7